Calculated reactions, lowest barriers found (gas phase, no zero-point energy; closed-shell steps only; ±0.7 kcal/mol)

reaction, barrier, reaction energy (kcal/mol)
C/C=C(/N)C(=O)CC#CF>>C/C=C(/N)C1C=C=C(F)O1,47.2,+14.7
C/C=C(/N)C(=O)CC#CF>>C/C=C1/NC1(O)CC#CF,61.3,+29.9
C/C=C(/N)C(=O)CC#CF>>C/C=C(N)\C(O)=C\C#CF,65.6,+2.7
CC1C(=O)CC=C1Br>>C=C/C(Br)=C(/C)C=O,65.7,+20.4
CC1C(=O)CC=C1Br>>C/C=C(Br)\C=C/C=O,69.2,+21.9
CC1C(=O)CC=C1Br>>C/C=C(Br)/C=C\C=O,69.8,+21.1
CC1C(=O)CC=C1Br>>CC1C(O)=CC=C1Br,74.8,+10.0
CC1C(=O)CC=C1Br>>CC1=C(O)CC=C1Br,76.5,+7.8
CC1=C(CO)N2BCC2C1>>CC1=C(CO)[N+]2=C(C[BH2-]2)C1,52.5,+12.2
CC1=C(CO)N2BCC2C1>>CC1=CC2C[BH2-][N+]2=C1CO,56.0,+10.7
CC1=C(CO)N2BCC2C1>>C[C@@H]1C[C@H]2C=[BH-][N+]2=C1CO,62.5,+27.1